[1,3] hydrogen shift, calculated barrier and reaction energy (gas phase, electronic energies; closed-shell steps only; from a machine-learned potential)

(barrier, reaction energy; kcal/mol)
C[C@H]1C(NON)=C[C@@]1(S)CN → C[C@H]1/C(=[NH+]\ON)C[C@@]1([S-])CN: 45.2 ± 0.8, 30.7 ± 0.8
NC(=O)S/C(=C\[SiH3])NC=O → NC(=O)SC(=C\[SiH3])/N=C/O: 45.5 ± 0.7, 10.3 ± 0.7
CC1=C(O)OCO[SiH2]1 → CC1[SiH2]OCOC1=O: 55.4 ± 0.6, -13.4 ± 0.6
CNC(=S)C(Cl)CS → CN/C(S)=C(\Cl)CS: 56.1 ± 0.6, 20.6 ± 0.6
N#CCC(=O)/C=C/CF → N#C/C=C(O)\C=C\CF: 61.2 ± 0.6, 3.4 ± 0.6
COC(=O)C(O)(C#N)CS(C)(=O)=O → COC(=O)C(O)(C#N)C=S(C)(=O)O: 62.4 ± 0.9, 41.6 ± 0.9
C/C(CN)=N\CO → C/C(=C\N)NCO: 63.3 ± 0.5, 1.5 ± 0.5
C[Si](C)(C)/C=C/C(=O)COC(F)(F)F → C[Si](C)(C)/C=C/C(O)=C\OC(F)(F)F: 64.5 ± 1.0, 8.4 ± 1.0
CS(=O)(=O)CC(O)C#N → CS(=O)(O)=CC(O)C#N: 65.2 ± 0.6, 44.4 ± 0.6
CC(=O)/C=C\OC(F)(F)F → CC(O)=C=COC(F)(F)F: 65.7 ± 0.7, 25.1 ± 0.7
C=C(N)C(=C=CN)OCO → CC(=N)C(=C=CN)OCO: 65.9 ± 0.7, -4.1 ± 0.7
CC(=O)C(=C=O)C1CC1 → C=C(O)C(=C=O)C1CC1: 66.6 ± 0.4, 14.4 ± 0.4
C#CCCC(O)(C#N)S(C)(=O)=O → C#CCCC(O)(C#N)S(=C)(=O)O: 66.6 ± 0.8, 47.3 ± 0.8
CCC(=O)/C=C/C#N → CCC(O)=C=CC#N: 69.5 ± 0.6, 25.9 ± 0.6
CC(=O)/C=C/OC(C)=O → C=C(O)/C=C/OC(C)=O: 69.6 ± 0.4, 12.2 ± 0.4
N#CC(O)CC=O → N#CC(O)/C=C/O: 70.6 ± 0.5, 10.3 ± 0.5
CCCC1C=C(N)C=NC1=O → CCCC1CC(=N)C=NC1=O: 70.6 ± 0.8, -1.1 ± 0.8
O=C(/C=C/Cl)CCl → OC(=C=CCl)CCl: 70.9 ± 0.5, 25.3 ± 0.5
CS/C=C\C(=O)CCl → CSC=C=C(O)CCl: 71.0 ± 0.6, 27.6 ± 0.6
C=CC(=O)CC(C)(C)C → C=C=C(O)CC(C)(C)C: 71.3 ± 0.4, 24.9 ± 0.4
CS/C=C/C(=O)CN(C)C → CS/C=C/C(O)=C/N(C)C: 72.3 ± 0.7, 5.1 ± 0.7
O=C(/C=C\CCO)CC(F)F → OCCC=C=C(O)CC(F)F: 72.4 ± 0.8, 23.7 ± 0.8
N#C/C=C/C(=O)CF → N#CC=C=C(O)CF: 72.7 ± 0.6, 25.7 ± 0.6
C=CC(=O)CC=O → C=C=C(O)CC=O: 73.1 ± 0.3, 25.2 ± 0.3
CC(=O)OC(C)(O)C#N → C=C(O)OC(C)(O)C#N: 78.3 ± 0.6, 27.8 ± 0.6